Easiest reactions found, calculated (gas phase, electronic energies; products apart)

reaction, barrier, reaction energy (kcal/mol)
CC(C(=O)CN)N(C)P>>C[C@@H]1N(C)P[C@@]1(O)CN,52.4 ± 0.7,2.9 ± 0.6
CC(C(=O)CN)N(C)P>>C/C(=C(\O)CN)N(C)P,71.7 ± 0.6,6.4 ± 0.6
CC(Cl)c1ncco1>>CC(Cl)C#[N+]/C=C\[O-],49.7 ± 0.6,47.0 ± 0.6
CC(Cl)c1ncco1>>C=Cc1ncco1.Cl,55.0 ± 0.6,16.0 ± 0.6
CC(Cl)c1ncco1>>C/C=C1\N=CC(Cl)O1,55.5 ± 0.6,15.5 ± 0.6
CC(Cl)c1ncco1>>C/C=C1/N=CC(Cl)O1,56.2 ± 0.6,15.0 ± 0.6
CC(Cl)c1ncco1>>CC(Cl)=C=N/C=C\O,72.4 ± 0.6,40.3 ± 0.6
CC(Cl)c1ncco1>>ClCCc1ncco1,77.3 ± 0.6,-0.2 ± 0.6
CC(Cl)c1ncco1>>C/C(Cl)=C1\NC=CO1,80.0 ± 0.6,25.8 ± 0.6
CC(Cl)c1ncco1>>Cl[C@@H]1C[C@@]12N=CCO2,86.3 ± 0.6,35.0 ± 0.6
CC(Cl)c1ncco1>>C/C(Cl)=C1\N=CCO1,89.4 ± 0.6,17.4 ± 0.6
CC=C=C(SN)C1CN1>>C/C=C\[C-]([S+]=N)C1CN1,35.2 ± 0.6,2.7 ± 0.6
CC=C=C(SN)C1CN1>>C=[NH+][CH-]C(=C=CC)SN,40.3 ± 0.6,15.1 ± 0.6
CC=C=C(SN)C1CN1>>CCC#CC1CN1.N=S,46.0 ± 0.6,40.2 ± 2.1
CC=C=C(SN)C1CN1>>C/C=C\C(=C/C=N)SN,54.1 ± 2.1,-33.2 ± 0.6
CC=C=C(SN)C1CN1>>C=NCC(=C=CC)SN,71.0 ± 0.6,-8.6 ± 0.6
FC(=S)C#CC1CCC1=S>>FC1=C=C=CCCC(=S)S1,45.3 ± 0.7,3.0 ± 0.7
FC(=S)C#CC1CCC1=S>>FC(=S)C1=C=C2CCC2S1,54.1 ± 0.7,18.6 ± 2.2
C=C(Cl)CC(O)OC[SiH3]>>C=C(C)Cl.O=COC[SiH3],43.3 ± 0.6,0.0 ± 0.6
C=C(Cl)CC(O)OC[SiH3]>>C=C(Cl)CC=O.OC[SiH3],47.9 ± 0.6,16.9 ± 0.6
C=C(Cl)CC(O)OC[SiH3]>>O[C@@H]1C[C@H](Cl)C[SiH2]CO1,62.4 ± 0.6,-22.4 ± 0.6
C=C(Cl)CC(O)OC[SiH3]>>C=C(Cl)CC(OC)O[SiH3],63.5 ± 0.6,-24.9 ± 0.6
C=C(Cl)CC(O)OC[SiH3]>>C=C(Cl)/C=C\OC[SiH3].O,68.7 ± 0.6,19.5 ± 0.6
C=C(Cl)CC(O)OC[SiH3]>>C[C@@]1(Cl)C[C@H](OC[SiH3])O1,69.0 ± 0.6,1.9 ± 0.6
C=C(Cl)CC(O)OC[SiH3]>>C=C=CC(O)OC[SiH3].Cl,70.6 ± 0.6,31.1 ± 0.6
C=C(Cl)CC(O)OC[SiH3]>>[SiH3]CO[C@@H]1C[C@@H](Cl)CO1,88.1 ± 0.6,-8.5 ± 0.6